Calculated barriers (gas phase, electronic energies; relative to separate molecules; closed-shell steps only)

reactant: CC(C#N)CO.OCSN(S)S
product: CC(CO)C(=N)OCSN(S)S
barrier: 2.34 ± 0.04 eV

* * *

reactant: O=C(OP)[C@@]1(Br)O[C@@H]2[C@H]([SiH3])N21
product: O=CC([SiH3])/N=C(\Br)C(=O)OP
barrier: 0.96 ± 0.03 eV

reactant: O=C(OP)[C@@]1(Br)O[C@@H]2[C@H]([SiH3])N21
product: O=C(Br)C(=O)OP.[SiH3]C1C=N1
barrier: 1.83 ± 0.03 eV

* * *

reactant: CC[C@@]1(ONC)OCN[C@H]1C
product: C=N[C@@H](C)[C@](O)(CC)ONC
barrier: 2.32 ± 0.04 eV

reactant: CC[C@@]1(ONC)OCN[C@H]1C
product: C/C=C(/ONC)C(C)NCO
barrier: 2.89 ± 0.04 eV

reactant: CC[C@@]1(ONC)OCN[C@H]1C
product: C=N.CC[C@@]1(O)OCN[C@H]1C
barrier: 3.16 ± 0.03 eV

reactant: CC[C@@]1(ONC)OCN[C@H]1C
product: C.CCC1(ONC)C=NCO1
barrier: 3.80 ± 0.09 eV

reactant: CC[C@@]1(ONC)OCN[C@H]1C
product: C=CC(CC)(OCN)ONC
barrier: 3.86 ± 0.03 eV

* * *

reactant: C=C1CC[C@@H](O)[C@]1(C)N
product: C=C1CC=CC1(C)N.O
barrier: 3.22 ± 0.03 eV

reactant: C=C1CC[C@@H](O)[C@]1(C)N
product: C=C(CCC=O)C(C)N
barrier: 3.73 ± 0.03 eV

reactant: C=C1CC[C@@H](O)[C@]1(C)N
product: C=C(CC)C(C)(N)C=O
barrier: 3.75 ± 0.03 eV

reactant: C=C1CC[C@@H](O)[C@]1(C)N
product: C=CCCC(O)C(C)=N
barrier: 4.11 ± 0.03 eV